Computed barriers and reaction energies (gas phase, electronic energies; products apart; from a machine-learned potential, ±0.03 eV)

reactant: CN(C)[C@H]1C=C[C@H:2]([S:3][CH3:4])C=[CH:1]1
product: CN(C)C1C=C[CH:2]=C[CH2:1]1.[S:3]=[CH2:4]
bonds: broken C2–S3, C4–H5; formed C1–H5
reaction energy: 1.26 eV
barrier: 1.85 eV

reactant: CS[C@H]1C=C[C@H:2]([N:3](C)[CH3:4])C=[CH:1]1
product: CSC1C=C[CH:2]=C[CH2:1]1.C[N:3]=[CH2:4]
bonds: broken C2–N3, C4–H5; formed C1–H5
reaction energy: 0.66 eV
barrier: 2.26 eV